[R]C=C=O with hydrogen fluoride (addition): calculated barriers for 5 substituents R (electronic energies, gas phase; relative to separate molecules; closed-shell steps only; lowest routes found; from a machine-learned potential, ±0.6 kcal/mol)

R = trimethylsilyl: C[Si](C)(C)C=C=O.F → C[Si](C)(C)C(F)C=O

R,barrier / kcal/mol,reaction energy / kcal/mol
4-methoxyphenyl,63.5,-7.5
2-furyl,65.3,-5.7
4-methylphenyl,66.3,-6.9
oxiranyl,71.7,-8.4
trimethylsilyl,74.3,+2.5